Easiest reactions found, calculated (gas phase, electronic energies; relative to separate molecules; from a machine-learned potential, ±3 kJ/mol)

CC(F)CC=O.O=CON1CN1

| product | reaction energy (kJ/mol) | barrier (kJ/mol) | kind |
|---|---|---|---|
| C[C@H](F)/C=C\O[C@@H](O)ON1CN1 | +26 | 167 | addition |

* * *

OCS[BH2-]/C(F)=[O+]/C1C=C1

| product | reaction energy (kJ/mol) | barrier (kJ/mol) | kind |
|---|---|---|---|
| OC[S+]1[BH2-]C1(F)OC1C=C1 | +4 | 18 | ring closure (ring of 3) |